Calculated reactions, lowest barriers found (gas phase, electronic energies; relative to separate molecules; products apart, ions in contact; machine-learned potential)

# Br.O=C1C=C(c2ccc(Cl)cc2)C(=O)O1
  O=C1C=C(c2ccc(Cl)cc2)C(O)(Br)O1   barrier 23.4 ± 1.1 kcal/mol, ΔE = -0.2 ± 1.1 kcal/mol
  O=C1C=C([C@]2(Br)C=C[C@H](Cl)C=C2)C(=O)O1   barrier 44.3 ± 1.1 kcal/mol, ΔE = 19.1 ± 1.1 kcal/mol
  O=C1C=C(C2(Br)C=CC(Cl)=CC2)C(=O)O1   barrier 46.8 ± 1.1 kcal/mol, ΔE = 17.9 ± 1.1 kcal/mol
  O=C1C=C([C@@H]2C=CC(Cl)=C[C@H]2Br)C(=O)O1   barrier 49.4 ± 1.1 kcal/mol, ΔE = 16.0 ± 1.1 kcal/mol

---

# Br.CS(=O)(=O)C1=CC(=O)OC1=O
  CS(=O)(O)=C1C(=O)OC(=O)C1Br   barrier 10.5 ± 0.8 kcal/mol, ΔE = 6.4 ± 0.9 kcal/mol
  CS(=O)(=O)C1=CC(=O)OC1(O)Br   barrier 21.8 ± 0.8 kcal/mol, ΔE = -4.4 ± 0.9 kcal/mol
  CS(=O)O.O=C1C=C(Br)C(=O)O1   barrier 31.7 ± 0.8 kcal/mol, ΔE = 3.3 ± 0.8 kcal/mol
  CS(=O)(=O)C1(Br)CC(=O)OC1=O   barrier 41.9 ± 2.2 kcal/mol, ΔE = -20.5 ± 0.8 kcal/mol

---

# Br.CC1=CC(=O)OC1=O
  CC1=CC(O)(Br)OC1=O   barrier 20.0 ± 0.6 kcal/mol, ΔE = 0.3 ± 0.7 kcal/mol
  CC1=CC(=O)OC1(O)Br   barrier 22.0 ± 0.6 kcal/mol, ΔE = -0.7 ± 0.7 kcal/mol
  C/C(=C/C(=O)O)C(=O)Br   barrier 30.0 ± 0.6 kcal/mol, ΔE = 0.2 ± 0.7 kcal/mol
  C/C(=C/C(=O)Br)C(=O)O   barrier 30.9 ± 0.6 kcal/mol, ΔE = 1.3 ± 0.7 kcal/mol
  CC1(Br)CC(=O)OC1=O   barrier 41.5 ± 0.7 kcal/mol, ΔE = -13.2 ± 0.6 kcal/mol
  C[C@@H]1C(=O)OC(=O)[C@H]1Br   barrier 47.9 ± 0.7 kcal/mol, ΔE = -10.8 ± 0.6 kcal/mol

---

# Br.O=C1C=C(C(=O)O)C(=O)O1
  O=C1OC(=O)C(Br)C1=C(O)O   barrier 14.1 ± 0.8 kcal/mol, ΔE = -9.6 ± 0.8 kcal/mol
  O=C=C(C(=O)O)C(Br)C(=O)O   barrier 19.8 ± 0.8 kcal/mol, ΔE = 0.0 ± 0.8 kcal/mol
  O=C1C=C(C(O)(O)Br)C(=O)O1   barrier 24.0 ± 0.8 kcal/mol, ΔE = 1.2 ± 0.8 kcal/mol
  O.O=C1C=C(C(=O)Br)C(=O)O1   barrier 32.4 ± 0.8 kcal/mol, ΔE = 12.9 ± 0.8 kcal/mol
  O=C(O)/C=C(/C(=O)O)C(=O)Br   barrier 32.8 ± 0.8 kcal/mol, ΔE = -1.7 ± 0.8 kcal/mol
  O=C(Br)C=C(C(=O)O)C(=O)O   barrier 33.4 ± 0.8 kcal/mol, ΔE = -0.4 ± 0.8 kcal/mol
  O=C(O)[C@@H]1C(=O)OC(=O)[C@H]1Br   barrier 45.7 ± 0.8 kcal/mol, ΔE = -13.9 ± 0.8 kcal/mol

---

# Br.O=C1C=C(O)C(=O)O1
  O=C1OC(O)(Br)C=C1O   barrier 28.8 ± 0.6 kcal/mol, ΔE = 1.9 ± 0.7 kcal/mol
  O=C(O)/C=C(/O)C(=O)Br   barrier 32.4 ± 0.6 kcal/mol, ΔE = 4.1 ± 0.6 kcal/mol
  O=C1CC(O)(Br)C(=O)O1   barrier 34.4 ± 0.7 kcal/mol, ΔE = -10.7 ± 0.6 kcal/mol
  O=C1CC(=[OH+])C(=O)O1.[Br-]   barrier 43.6 ± 2.1 kcal/mol, ΔE = 42.0 ± 2.1 kcal/mol

---

# Br.C=CC1=CC(=O)OC1=O
  C=CC1=CC(O)(Br)OC1=O   barrier 20.1 ± 0.7 kcal/mol, ΔE = 0.4 ± 0.7 kcal/mol
  O=C1C/C(=C\CBr)C(=O)O1   barrier 27.8 ± 0.7 kcal/mol, ΔE = -16.0 ± 0.7 kcal/mol
  CC(Br)C1=CC(=O)OC1=O   barrier 37.4 ± 2.1 kcal/mol, ΔE = -18.3 ± 0.7 kcal/mol
  C/C=C1\C(=O)OC(=O)C1Br   barrier 38.7 ± 0.7 kcal/mol, ΔE = -13.0 ± 0.7 kcal/mol
  O=C1C=C(CCBr)C(=O)O1   barrier 41.3 ± 0.7 kcal/mol, ΔE = -18.8 ± 0.7 kcal/mol
  O=C1C/C(=C/CBr)C(=O)O1   barrier 41.6 ± 0.7 kcal/mol, ΔE = -15.3 ± 0.7 kcal/mol
  C=C[C@@H]1C(=O)OC(=O)[C@H]1Br   barrier 49.3 ± 0.7 kcal/mol, ΔE = -7.7 ± 0.7 kcal/mol